Computed reactions, easiest found (electronic energies, gas phase; ±0.4 kcal/mol)

{
 "reactant": "C=C1C(=N)C1S",
 "reactions_kcal_mol": [
  {
   "product": "C=C=C(N)C=S",
   "reaction_energy": -22.2,
   "barrier": 23.4
  },
  {
   "product": "C=CC(=N)C=S",
   "reaction_energy": -31.9,
   "barrier": 49.4
  }
 ]
}